Loss of ethane: 6 computed examples (electronic energies, gas phase; products apart; closed-shell steps only; ±0.7 kcal/mol)

(barrier, reaction energy; kcal/mol)
- CCCOC(S)CC → CC.CCCOC=S: 82.1, 10.3
- CC[C@](C)(O)[C@@](C)(N)OCP → CC.CC(=O)C(C)(N)OCP: 88.1, 12.9
- CC[C@](O)(CCl)[C@H](C)O → CC.CC(O)C(=O)CCl: 89.0, 14.7
- CCC(O)[SiH2]C → CC.C[SiH2]C=O: 90.6, 17.1
- C=C(F)[C@](C)(F)[C@@](C)(N)CC → C=C(F)C(C)(F)C(C)=N.CC: 101.6, 16.1
- C=C(F)[C@](C)(F)[C@@](C)(N)CC → C=C(N)C(C)(F)C(=C)F.CC: 110.1, 19.7